Computed reactions and barriers (gas phase, electronic energies; products apart; ±9 kJ/mol)

O=COC1=[CH:1][C:2]1(Cl)N=[S:3] → O=COc1[cH:1][s:3]n[c:2]1Cl ([1,3] shift of a group): broken C1–C2; formed C1–S3; activation energy 84 kJ/mol   ΔE -372 kJ/mol

O=CO[C:1]1=C[C:2]1(Cl)N=[S:3] → O=CO[c:1]1c[c:2](Cl)n[s:3]1 ([1,3] shift of a group): broken C1–C2; formed C1–S3; activation energy 95 kJ/mol   ΔE -366 kJ/mol

O=[CH:1][O:2][C:3]1=C[C:4]1(N=S)[Cl:5] → O=[CH:1][Cl:5].[S-][N+]#[C:4]C=[C:3]=[O:2] (fragmentation): broken C1–O2, C3–C4, C4–Cl5; formed C1–Cl5; activation energy 138 kJ/mol   ΔE -139 kJ/mol

O=[CH:1][O:2][C:3]1=C[C:4]1(Cl)N=[S:5] → O=[CH:1][S:5]/N=[C:4](\Cl)C=[C:3]=[O:2] (rearrangement): broken C1–O2, C3–C4; formed C1–S5; activation energy 149 kJ/mol   ΔE -270 kJ/mol